Hydrogen transfer between molecules: 4 computed examples (electronic energies, gas phase; relative to separate molecules; products in contact; closed-shell steps only; machine-learned potential)

barrier, reaction energy in kJ/mol
C/N=C1/CC1=S.CN1C=C1OP | C/N=C1/CC1[S-].CN1C=C1[O+]=P | 98 ± 9 | +56 ± 9
C#CC(=C)NC.O=C(S)C(O)F | C#C/C(C)=[NH+]\C.O=C([S-])C(O)F | 39 ± 4 | -58 ± 4
C=CNN=C.O=C=C(F)NO | C=CN=[N+]=C.[O-]/C=C(/F)NO | 171 ± 9 | +62 ± 9
C=C(N=N)ON.CC1OCCS1 | C=C([N-]N)ON.CC1=[S+]CCO1 | 143 ± 9 | +138 ± 9